Easiest reactions found, calculated (electronic energies, gas phase; reactants and products apart; closed-shell steps only; from a machine-learned potential)

{
 "reactant": "N=C/N=C\\Cl.O[C@H](P)[C@@H]1CN1",
 "reactions_kcal_mol": [
  {
   "product": "O[C@H](PN/C=N\\CCl)[C@@H]1CN1",
   "barrier": 37,
   "reaction_energy": -26,
   "error": 1,
   "type": "addition"
  },
  {
   "product": "O[C@H](PNC/N=C\\Cl)[C@@H]1CN1",
   "barrier": 56,
   "reaction_energy": -23,
   "error": 1,
   "type": "addition"
  }
 ]
}

{
 "reactant": "COCC(=O)C(=O)c1ccc(C)cc1",
 "reactions_kcal_mol": [
  {
   "product": "C.Cc1ccc(C(=O)C(=O)C=O)cc1",
   "barrier": 90,
   "reaction_energy": 4,
   "error": 2,
   "type": "loss of methane"
  }
 ]
}